[1,3] shift of a group: 10 computed examples (gas phase, electronic energies; closed-shell steps only; machine-learned potential)

barrier, reaction energy in kJ/mol
- CC(NC(=O)F)C1CC1 → CC(OC(=N)F)C1CC1: 323 ± 3, 92 ± 3
- C=C([O-])N(C)C → CC/C([O-])=N/C: 331 ± 9, -93 ± 2
- CC1C(=O)O/C1=C(\O)F → C[C@@H]1C(=O)[C@@](O)(F)C1=O: 188 ± 3, 12 ± 3
- ON1NC1=S → N=C1SN1O: 45 ± 8, -68 ± 2
- COC(C)(N)/C(F)=C\Cl → COC(Cl)/C(F)=C(\C)N: 241 ± 3, -28 ± 3
- NC(=S)N1C=C1N → Nc1csc(N)n1: 85 ± 2, -307 ± 2
- C#C[C@]1(C)O[C@@]1(C)CO → CC1=C=COC1(C)CO: 255 ± 2, 51 ± 2
- C=NC(=O)N(C)CCSC → C=[N+](C)/C([O-])=N/CCSC: 342 ± 3, 96 ± 3
- CCCC(=C=N)N(C)O → CCC/C(=N\O)C(C)=N: 286 ± 3, -147 ± 3
- CCC(N)(SC)SC → CCC([S-])([NH2+]C)SC: 307 ± 2, 87 ± 2